Calculated relative energies of isomers, kcal/mol (gas phase, no zero-point energy; best shapes found; from a machine-learned potential, ±0.6 kcal/mol)

CC1(N)CNC(=O)OC1 < CNC(=O)OCC(C)=N < CC(N)(C=O)CNC=O < CC1(N)CN=C(O)OC1 < CC(N)(CO)CN=C=O < C[C@@]12CN[C@@](O)(N1)OC2 < CC(N)(C=N)COC=O
0.0, 8.2, 11.9, 12.7, 13.7, 20.0, 21.5

N[C@H]1OCC[C@@H]1O < N[C@@H]1C[C@@H](O)CO1 < CC(O)COC=N < N=CCC(O)CO < CC(N)OCC=O < N/C=C\C(O)CO < COC(N)CC=O
0.0, 0.6, 3.3, 6.6, 9.3, 9.4, 10.2

CBOC(C)NCCO < C[BH2-]O/C(C)=[NH+]\CCO < C[BH2-]OC1(C)[NH2+]CCO1 < C[BH2-][OH+]C1(C)NCCO1
0.0, 19.5, 33.6, 35.8

C[BH-]1CONC1=[NH2+] < CB1CONC1N < C=BCONCN < C[B-]1=C(N)N[OH+]C1
0.0, 4.2, 48.2, 55.8

CO[C@@H]1C[C@H](SC)OC1=O < COC1=C(O)OC(SC)C1 < CO[C@@]1(C=O)C[C@@]1(O)SC < COC(=C=O)CC(O)SC
0.0, 25.3, 36.6, 36.8

CC1(N)CCOC=C1F < C[C@@]1(N)CC[C@@]1(F)C=O < C=C[C@@](C)(N)[C@@H](F)C=O < C=C[C@@](C)(N)[C@H](F)C=O < C[C@@]12CCOC[C@]1(F)N2 < CC(=N)CCO/C=C/F
0.0, 1.9, 5.6, 6.4, 7.9, 17.2